[3+2] cycloaddition, calculated reaction energy and barrier (electronic energies, gas phase; relative to separate molecules; machine-learned potential, ±0.6 kcal/mol)

reaction energy, barrier in kcal/mol
C#CC(N)=O.O=[O+][O-]>>NC(=O)C1=COOO1  -66  8
C#CC(F)(F)F.C#[N+][O-]>>FC(F)(F)c1cnoc1  -84  11
C#CP(C)C.C=[N+](C)[O-]>>CN1CC=C(P(C)C)O1  -44  11
C#CCF.C#[N+][O-]>>FCc1cnoc1  -80  12
C#CBr.C=[N+](C)[O-]>>CN1CC(Br)=CO1  -51  12
C#CC(F)(F)F.C#[N+][O-]>>FC(F)(F)c1ccno1  -82  12
C#CCCO.C#[N+][O-]>>OCCc1ccno1  -81  15
C#CC(C)(C)C.C#[N+][O-]>>CC(C)(C)c1cnoc1  -78  16
C#CCC.CN=[N+]=[N-]>>CCc1cn(C)nn1  -69  20
C#Cc1ccc(C#N)cc1.O=[N+]([O-])O>>N#Cc1ccc(C2=CON(O)O2)cc1  -21  33